Computed reactions, easiest found (gas phase, no zero-point energy; relative to separate molecules; products apart, ions in contact; from a machine-learned potential)

Reactions of C1=CNC=NC1.C=NC(C)S
→ C/C(S)=N/CC1CCN=CN1: activation energy 31.0 ± 0.8 kcal/mol; energy change -33.1 ± 0.8 kcal/mol
→ C[C@H](S)NC[C@H]1C=NC=NC1: activation energy 31.5 ± 0.8 kcal/mol; energy change -15.9 ± 0.8 kcal/mol
→ C[C@H](S)NC[C@@H]1C=NC=NC1: activation energy 33.1 ± 0.8 kcal/mol; energy change -18.2 ± 0.8 kcal/mol
→ C=N[C@H](C)S[C@@H]1CCN=CN1: activation energy 41.2 ± 0.8 kcal/mol; energy change -21.1 ± 0.8 kcal/mol

* * *

Reactions of Fc1ccc(CN=C=S)cc1.P
→ Fc1ccc(CN(P)[C]S)cc1: activation energy 49.1 ± 0.8 kcal/mol; energy change 22.7 ± 0.8 kcal/mol
→ Fc1ccc(C/N=C/SP)cc1: activation energy 60.3 ± 0.9 kcal/mol; energy change -12.6 ± 0.8 kcal/mol

* * *

Reactions of CS.OCN=C=S
→ CS/C(S)=N\CO: activation energy 30.9 ± 0.5 kcal/mol; energy change -5.8 ± 0.5 kcal/mol
→ CSC(=S)NCO: activation energy 32.5 ± 0.5 kcal/mol; energy change -23.4 ± 0.5 kcal/mol

* * *

Reactions of O=Cc1c[nH]cc1CN=S
→ O=Cc1c[nH]cc1/C=[NH+]/[S-]: activation energy 33.6 ± 2.1 kcal/mol; energy change -21.6 ± 2.1 kcal/mol
→ O=Cc1c[nH]cc1/C=[NH+]\[S-]: activation energy 36.1 ± 2.1 kcal/mol; energy change -23.0 ± 2.1 kcal/mol
→ O=Cc1c[nH]cc1/C=N/S: activation energy 45.2 ± 2.1 kcal/mol; energy change -21.7 ± 2.1 kcal/mol
→ O=CC1=CN[C@H]2SN=C[C@@H]12: activation energy 48.3 ± 2.1 kcal/mol; energy change -20.4 ± 2.1 kcal/mol
→ O=CC1=C(CN=S)CN=C1: activation energy 53.5 ± 2.1 kcal/mol; energy change 17.9 ± 2.1 kcal/mol

* * *

Reactions of CNC.OCN=C=S
→ C=O.C[NH2+]C.N#C[S-]: activation energy 0.6 ± 0.6 kcal/mol; energy change -6.6 ± 0.6 kcal/mol
→ C[NH+](C)/C([S-])=N/CO: activation energy 6.4 ± 0.6 kcal/mol; energy change -6.8 ± 0.6 kcal/mol
→ CNC.O=CNC=S: activation energy 44.2 ± 0.6 kcal/mol; energy change -9.8 ± 0.6 kcal/mol

* * *

Reactions of CON=C=NC#N
→ C=O.N#CNC#N: activation energy 35.2 ± 0.5 kcal/mol; energy change -30.7 ± 0.5 kcal/mol

* * *

Reactions of C=CC(=C)C.C[Si](C)(C)CN=C=S
→ C=CC(=C)CS/C=N\C[Si](C)(C)C: activation energy 47.1 ± 0.9 kcal/mol; energy change 1.0 ± 0.9 kcal/mol

* * *

Reactions of C#[N+][O-].OB(O)CN=C=S
→ O/N=C\OB(O)CN=C=S: activation energy 31.8 ± 0.7 kcal/mol; energy change -21.3 ± 0.7 kcal/mol
→ C=N[C]S.[C-]#[N+]OB(O)O: activation energy 42.0 ± 0.7 kcal/mol; energy change 35.9 ± 0.7 kcal/mol

* * *

Reactions of C=C1CS[C@H](SCl)[C@H]1C
→ C=C1CSS[C@H](Cl)[C@H]1C: activation energy 33.8 ± 0.6 kcal/mol; energy change -4.7 ± 0.6 kcal/mol
→ C=C1CSC=C1C.SCl: activation energy 51.6 ± 0.6 kcal/mol; energy change 21.1 ± 0.7 kcal/mol
→ C=C(CCl)C(C)C1SS1: activation energy 53.4 ± 0.7 kcal/mol; energy change 9.8 ± 0.6 kcal/mol
→ C=C(CSCl)C(C)C=S: activation energy 59.0 ± 0.6 kcal/mol; energy change 20.7 ± 0.6 kcal/mol
→ C=C1CSC(=S)C1C.Cl: activation energy 61.9 ± 0.6 kcal/mol; energy change 5.0 ± 0.6 kcal/mol
→ C=C(C)C(C)C(=S)SCl: activation energy 78.2 ± 0.6 kcal/mol; energy change 10.2 ± 0.6 kcal/mol

* * *

Reactions of FC1=CSCN1.O/C=C/C(O)=S
→ O=C(/C=C/O)SC1(F)CSCN1: activation energy 12.6 ± 0.8 kcal/mol; energy change -25.3 ± 0.8 kcal/mol
→ OC(=S)C[C@H](O)[C@@H]1SCN=C1F: activation energy 30.8 ± 0.8 kcal/mol; energy change -31.9 ± 0.8 kcal/mol
→ O/C=C/[C@H](O)S[C@H]1SCN=C1F: activation energy 36.5 ± 0.8 kcal/mol; energy change -11.8 ± 0.8 kcal/mol
→ OC=C=C(O)SC1(F)CSCN1: activation energy 45.4 ± 0.8 kcal/mol; energy change 8.4 ± 0.8 kcal/mol
→ O/C(S)=C/[C@H](O)[C@H]1NC(F)=CS1: activation energy 46.8 ± 0.8 kcal/mol; energy change -7.5 ± 0.8 kcal/mol

* * *

Reactions of C=CN(C)C.CN=C=S
→ C/N=C1\CC(N(C)C)S1: activation energy 23.4 ± 0.7 kcal/mol; energy change -9.3 ± 0.6 kcal/mol
→ C=NC(=S)C(C)N(C)C: activation energy 38.3 ± 0.6 kcal/mol; energy change -2.6 ± 0.6 kcal/mol
→ CC(CN=C=S)N(C)C: activation energy 52.5 ± 0.6 kcal/mol; energy change -21.0 ± 0.6 kcal/mol
→ C=CN(C)C/C(S)=N\C: activation energy 77.7 ± 0.6 kcal/mol; energy change -1.9 ± 0.6 kcal/mol

* * *

Reactions of N#COC=O.S=C1CSNO1
→ O=C=NC1(SC=O)CSNO1: activation energy 18.4 ± 0.8 kcal/mol; energy change -37.1 ± 0.8 kcal/mol
→ N#COC(O)SC1=CSNO1: activation energy 33.7 ± 0.8 kcal/mol; energy change 1.3 ± 0.8 kcal/mol